Retro-[2+2] cycloaddition, calculated (gas phase, electronic energies; products apart; closed-shell steps only)

(barrier, reaction energy; kJ/mol)
[C-]#[N+]C12C=C1C(=O)O2>>O=C=O.[C-]#[N+]C1=C=C1  54 ± 3  -141 ± 2
FC(F)(F)c1ccc(C2CCO2)cc1>>C=Cc1ccc(C(F)(F)F)cc1.C=O  234 ± 9  40 ± 4
CC1NCN1P>>C/C=N\P.C=N  188 ± 2  51 ± 2
COc1ccc(C2CCO2)cc1>>C=Cc1ccc(OC)cc1.C=O  224 ± 9  38 ± 2
CN1CCC1(C)C(=O)O>>C/N=C(/C)C(=O)O.C=C  271 ± 9  71 ± 3
CB[C@@]1(OC)CO[C@H]1C>>C=O.CB/C(=C\C)OC  198 ± 3  24 ± 3